[1,5] hydrogen shift, calculated reaction energy and barrier (gas phase, electronic energies; closed-shell steps only; machine-learned potential)

reaction energy, barrier in kJ/mol
C=C=C(C=O)C(C)C → C#C/C(=C\O)C(C)C: 32 ± 1, 200 ± 2
CC(C)=CC1=C(C)CCC1 → C=C1CCC/C1=C/C(C)C: 28 ± 2, 179 ± 2
SC1CC2=C1CN=N2 → S[C@H]1CC2=NN=C[C@@H]21: -51 ± 2, 124 ± 2
C=C1CC(C(C)=O)=C(N)S1 → C=C1C/C(=C(\C)O)C(=N)S1: 12 ± 3, 32 ± 3
OCC1=CC=CCC1 → OCC1C=CC=CC1: 8 ± 1, 190 ± 1
OCC1=CC=CCC1 → O/C=C1\C=CCCC1: -18 ± 1, 279 ± 2